Easiest reactions found, calculated (gas phase, no zero-point energy; products apart)

reaction, barrier, reaction energy (kJ/mol)
N=C(Cl)C1(/N=C/O)CC1 >> Cl.N#CC1(/N=C/O)CC1  150 ± 3  11 ± 3
N=C(Cl)C1(/N=C/O)CC1 >> N=C(Cl)C1(NC=O)CC1  150 ± 3  -52 ± 3
N=C(Cl)C1(/N=C/O)CC1 >> N=C(Cl)C1=NC(O)CC1  189 ± 9  -83 ± 3
N=C(Cl)C1(/N=C/O)CC1 >> N#CO.NC(Cl)=C1CC1  300 ± 3  159 ± 3
C=C1S[C@](O)(OC)[C@@H](Cl)N1N >> COC(=O)C(Cl)N(N)C(C)=S  166 ± 3  -75 ± 3
C=C1S[C@](O)(OC)[C@@H](Cl)N1N >> C=C1SC(=O)C(Cl)N1N.CO  222 ± 3  31 ± 3
C/N=C(/C)N1CC1Cl >> CN/C(C)=N\C=C\Cl  220 ± 9  -72 ± 2
C/N=C(/C)N1CC1Cl >> C=N/C(C)=N/C(C)Cl  238 ± 2  -73 ± 2
C/N=C(/C)N1CC1Cl >> C=N/C(C)=N\CCCl  240 ± 9  -64 ± 2
C/N=C(/C)N1CC1Cl >> C=N/C(C)=N/CCCl  264 ± 2  -61 ± 2
C/N=C(/C)N1CC1Cl >> C=C(NC)N1CC1Cl  270 ± 2  28 ± 2
C/N=C(/C)N1CC1Cl >> C/N=C(/C)N1C=C1.Cl  288 ± 2  246 ± 2
CC=C=N/C(P)=C(\C)C=S >> CC=C=NC(=P)/C(C)=C\S  65 ± 3  12 ± 3
CC=C=N/C(P)=C(\C)C=S >> C=C(C=S)/C(P)=N\C=C\C  139 ± 3  -15 ± 3
CC=C=N/C(P)=C(\C)C=S >> C=CC1=N[C@]1(P)[C@@H](C)C=S  253 ± 3  59 ± 3
CC=C=N/C(P)=C(\C)C=S >> C=C(C=S)C1(P)N=C1CC  265 ± 3  52 ± 3
CC=C=N/C(P)=C(\C)C=S >> CC1=C(P)C1=S.CCC#N  312 ± 3  32 ± 3
C/C=N/C1=COCS1 >> C[C@H]1N=C2SCO[C@@H]21  172 ± 2  80 ± 2
C/C=N/C1=COCS1 >> C/C=N/[C-]1COC=[S+]1  286 ± 2  168 ± 9
C/C=N/C1=COCS1 >> C=CNC1=COCS1  296 ± 2  42 ± 2
C[C@H](N)[C@](O)(Br)CC(=N)F >> Br.CC(N)/C(O)=C/C(=N)F  113 ± 3  52 ± 3
C[C@H](N)[C@](O)(Br)CC(=N)F >> Br.CC(N)C(=O)CC(=N)F  148 ± 3  68 ± 3
C[C@H](N)[C@](O)(Br)CC(=N)F >> C[C@H](N)[C@](O)(Br)CC#N.F  233 ± 3  16 ± 3
C[C@H](N)[C@](O)(Br)CC(=N)F >> C[C@H](N)[C@](O)(Br)/C=C(/N)F  299 ± 3  52 ± 3